[R]C1=CCC1 with methyl vinyl ether (addition): calculated barriers against R (gas phase, electronic energies; relative to separate molecules; lowest routes found; from a machine-learned potential, ±0.03 eV)

R = oxiranyl: C1=C(C2CO2)CC1.C=COC → CO[C@H](C)[C@@]1([C@H]2CO2)C=CC1

| R | barrier relative to R = H (eV) | reaction energy (eV) |
|---|---|---|
| oxiranyl | -0.05 | -0.93 |
| fluoro | -0.02 | -0.99 |
| H | 0.00 | -0.98 |
| 4-fluorophenyl | 0.01 | -0.78 |
| methylthio | 0.05 | -0.69 |
(R = H: 1.81 eV)